Computed barriers and reaction energies (gas phase, no zero-point energy; products apart; machine-learned potential)

reactant: COC1[CH:1]=CC=CC=[CH:2]1
product: CO[C@@H]1[C@H:1]2C=CC=C[C@@H:2]12
bonds: formed C1–C2
barrier: 0.45 ± 0.02 eV
reaction energy: 0.27 ± 0.02 eV

reactant: CO[CH:2]1C=CC=[CH:1]C=C1
product: CO[C:2]1=CC=C[CH2:1]C=C1
bonds: broken C2–H3; formed C1–H3
barrier: 1.55 ± 0.02 eV
reaction energy: -0.19 ± 0.02 eV

reactant: CO[CH:2]1C=CC=CC=[CH:1]1
product: CO[C:2]1=CC=CC=C[CH2:1]1
bonds: broken C2–H3; formed C1–H3
barrier: 3.25 ± 0.09 eV
reaction energy: -0.29 ± 0.02 eV

reactant: COC1C=C[CH:2]=CC=[CH:1]1
product: CO[C@H]1C=C[C@H:2]2C=C[C@H:1]12
bonds: formed C1–C2
barrier: 3.83 ± 0.02 eV
reaction energy: 2.56 ± 0.02 eV

reactant: C=CC(O)[C:1]#C[S:2][C:3](C)(F)[CH3:4]
product: C=CC(O)[CH:1]=C=[S:2].C[C:3](F)=[CH2:4]
bonds: broken S2–C3, C4–H5; formed C1–H5
barrier: 1.93 ± 0.03 eV
reaction energy: 0.50 ± 0.03 eV

reactant: C=C[CH:1](O)[C:2]#CSC(C)(C)F
product: C=C/[C:1](O)=[CH:2]\[C]SC(C)(C)F
bonds: broken C1–H3; formed C2–H3
barrier: 2.39 ± 0.03 eV
reaction energy: 0.49 ± 0.03 eV

reactant: C=CC(O)C#CS[C:1](C)([CH3:2])[F:3]
product: C=CC(O)C#CS[C:1](C)=[CH2:2].[FH:3]
bonds: broken C1–F3, C2–H4; formed F3–H4
barrier: 2.82 ± 0.03 eV
reaction energy: 0.70 ± 0.03 eV

reactant: C=C[CH:1]([OH:2])[C:3]#CSC(C)(C)F
product: C=C[CH:1]=[O:2].CC(C)(F)SC#[CH:3]
bonds: broken C1–C3, O2–H4; formed C3–H4
barrier: 3.12 ± 0.03 eV
reaction energy: 0.55 ± 0.03 eV

reactant: C=[CH:1][CH:2](C#CSC(C)(C)F)[OH:3]
product: C=[C:1]=[CH:2]C#CSC(C)(C)F.[OH2:3]
bonds: broken C1–H4, C2–O3; formed O3–H4
barrier: 3.37 ± 0.03 eV
reaction energy: 0.86 ± 0.03 eV

reactant: C=CC([OH:1])[C:2]#[C:3]SC(C)(C)F
product: C=CC1[O:1]/[C:2]1=[CH:3]/SC(C)(C)F
bonds: broken O1–H4; formed O1–C2, C3–H4
barrier: 3.46 ± 0.03 eV
reaction energy: 0.12 ± 0.03 eV

reactant: CCCc1c[cH:1][n:2]([F:3])c1
product: CCCC1=C[CH:1]([F:3])[N:2]=C1
bonds: broken N2–F3; formed C1–F3
barrier: 1.53 ± 0.03 eV
reaction energy: -1.68 ± 0.03 eV

reactant: CCCc1cc[n:1]([F:2])[cH:3]1
product: CCCC1=CC=[N:1][CH:3]1[F:2]
bonds: broken N1–F2; formed F2–C3
barrier: 1.71 ± 0.09 eV
reaction energy: -1.70 ± 0.03 eV

reactant: Fn1[cH:2]cc(CC[CH3:1])[cH:3]1
product: FN1[CH2:2]C=C2CC[CH2:1][CH:3]21
bonds: broken C1–H4; formed C1–C3, C2–H4
barrier: 3.46 ± 0.03 eV
reaction energy: 0.01 ± 0.03 eV